Lowest calculated barriers found (gas phase, electronic energies; products apart; machine-learned potential, ±0.6 kcal/mol)

# C[C@]12N[C@]1(F)O2

| product | barrier (kcal/mol) | reaction energy (kcal/mol) |
|---|---|---|
| CC(=O)N[C]F | 1.9 | -62.8 |
| C[C]NC(=O)F | 4.8 | -56.2 |

# CC1=C(CCl)SSCC1

| product | barrier (kcal/mol) | reaction energy (kcal/mol) |
|---|---|---|
| C=C1CCSSC1=C.Cl | 45.9 | 18.2 |
| C=C(C)C(=S)CCl.C=S | 48.2 | 46.3 |
| C=C1SSCCC1(C)Cl | 49.7 | -0.6 |
| C=C1SSCC=C1C.Cl | 51.7 | 14.0 |
| CC(CC=S)C(=S)CCl | 62.5 | 21.6 |
| C=C(CCS)C(=S)CCl | 65.1 | 20.3 |